Loss of propene: 12 computed examples (gas phase, no zero-point energy; products apart; closed-shell steps only; from a machine-learned potential, ±0.02 eV)

(reaction energy, barrier; eV)
C=CCN(C=C)OCC | C=C=NOCC.C=CC | 0.97 | 2.71
C=C1OCCC1C(C)C | C=CC.CC1=CCCO1 | 1.02 | 2.58
C=CC[SiH](C)SC | C/[Si-]=[S+]\C.C=CC | 1.81 | 2.53
C=CCNC | C=CC.C=N | 0.61 | 2.43
CCCOC(=N)S | C=CC.NC(=O)S | 0.02 | 2.23
C=C(CC)/C(CCC)=C(\C)O | C=CC.CCC(C)=C=C(C)O | 1.56 | 2.97
CC(C)O/C=N/CN | C=CC.NCNC=O | 0.18 | 2.12
C=CC[SiH](C)SC | C=CC.C=[SiH]SC | 2.27 | 2.61
CC(=C=COCCO)C(C)C | C=CC.CC#CCOCCO | 1.27 | 2.76
CC(C)O/C=N/CN | C=CC.NC/N=C/O | 0.79 | 2.89
CC(C)CC(=S)[SiH]1C=C1 | C=C(S)[SiH]1C=C1.C=CC | 1.10 | 2.13
C/C=C\C1NCCO1 | C1=NCCO1.C=CC | 0.39 | 3.84